Computed reactions and barriers (gas phase, no zero-point energy; from a machine-learned potential)

C#Cc1cc(Br)[nH:1][n:2]1>>C#Cc1cc(Br)[n:1][nH:2]1
broken N1–H3; formed N2–H3
ΔE -2 ± 1 kcal/mol; barrier 50 ± 1 kcal/mol

C#Cc1c[c:1](Br)[nH:2]n1>>C#CC1=C[CH:1](Br)[N:2]=N1
broken N2–H3; formed C1–H3
ΔE 27 ± 1 kcal/mol; barrier 58 ± 1 kcal/mol

C#[C:4][c:3]1cc(Br)[nH:1][n:2]1>>C#[C:4][N:2]=[C:3]=CC(Br)=[NH:1]
broken N1–N2, C3–C4; formed N2–C4
ΔE 31 ± 1 kcal/mol; barrier 88 ± 2 kcal/mol

* * *

N#CCc1cc[nH:1][n:2]1>>N#CCc1cc[n:1][nH:2]1
broken N1–H3; formed N2–H3
ΔE 2 ± 1 kcal/mol; barrier 51 ± 1 kcal/mol

N#CCc1c[cH:1][nH:2]n1>>N#CCC1=C[CH2:1][N:2]=N1
broken N2–H3; formed C1–H3
ΔE 27 ± 1 kcal/mol; barrier 54 ± 1 kcal/mol

c1c[c:2](C[C:3]#[N:4])n[nH:1]1>>C1=C[C:2]2(C[C:3]2=[NH:4])N=[N:1]1
broken N1–H5; formed C2–C3, N4–H5
ΔE 64 ± 1 kcal/mol; barrier 82 ± 1 kcal/mol

N#CCc1c[cH:1][nH:2]n1>>N#CCC1=N[NH2+:2][C-:1]=C1
broken C1–H3; formed N2–H3
ΔE 71 ± 1 kcal/mol; barrier 90 ± 1 kcal/mol